Computed reactions, easiest found (gas phase, no zero-point energy; products apart; closed-shell steps only; from a machine-learned potential)

Start: FCN1CC=C1S

| product | reaction energy (kcal/mol) | barrier (kcal/mol) |
|---|---|---|
| C=C/C(S)=N/CF | -16.3 ± 0.5 | 30.2 ± 0.5 |
| C=C/C(S)=N\CF | -14.2 ± 0.5 | 42.2 ± 0.5 |
| FC[NH+]1CC=C1[S-] | 9.7 ± 0.5 | 44.2 ± 0.5 |
| FCN1CCC1=S | -23.3 ± 0.5 | 51.0 ± 0.5 |
| FC[N+]1=C(S)C[CH-]1 | 32.6 ± 0.5 | 56.2 ± 0.5 |

* * *

Start: CC[C@](C)(O)[C@@H]1CCC1(C)C

| product | reaction energy (kcal/mol) | barrier (kcal/mol) |
|---|---|---|
| C=C(C)C.C=CC(C)(O)CC | 19.5 ± 0.5 | 82.0 ± 2.0 |

* * *

Start: CC=C=C(C)[C@]1(O)C[C@H]1C

| product | reaction energy (kcal/mol) | barrier (kcal/mol) |
|---|---|---|
| CC=C=C(C)C(=O)C(C)C | -25.0 ± 0.4 | 66.6 ± 0.4 |
| C/C=C\[C@]1(C)O[C@]12C[C@H]2C | 6.6 ± 0.4 | 69.0 ± 0.4 |
| CC=C=C(C)C1=CC1C.O | 33.9 ± 0.4 | 81.2 ± 0.4 |
| CC1CC1=O.CC=C=CC | 29.4 ± 0.4 | 89.4 ± 0.4 |